Calculated reactions (electronic energies, gas phase; relative to separate molecules; machine-learned potential, ±3 kJ/mol)

C[P:1]12=[N:2][CH:3]1C2O.S=CCC[NH2:4]>>C[P:1]1[C@@H](O)[C@H:3]([NH:4]CCC=S)[NH:2]1
broken P1–C3, N4–H5; formed N2–H5, C3–N4
activation energy 158 kJ/mol

C[P:1]12=N[CH:2]1[CH:3]2O.S=CCC[NH2:4]>>C[P:1](/N=[CH:2]\[NH:4]CCC=S)[CH2:3]O
broken P1–C2, C2–C3, N4–H5; formed C2–N4, C3–H5
activation energy 280 kJ/mol